Isomers by computed energy, kcal/mol (gas phase, electronic energies; best shapes found)

C[C@H]1CC[C@H](Cl)OC1 < ClC1CCCCCO1 < C=CC(Cl)OCCC < CCCOC/C=C/Cl
0.0, 6.2 ± 0.6, 22.5 ± 0.6, 26.9 ± 0.6

CS(=O)CSSCc1cccs1 < C[S+](O)[CH-]SSCc1cccs1 < [CH2-][S+](O)CSSCc1cccs1 < C[S+]1[CH-]SSCC2(CC=CS2)O1 < CS(=O)[CH-][S+]1SCC12CC=CS2
0.0, 21.2 ± 0.8, 30.8 ± 0.8, 41.3 ± 0.8, 53.6 ± 0.9

CC1=C(C)[C@H](Cl)[C@H](O)O1 < CC(=O)/C(C)=C(/Cl)CO < C/C(O)=C(C)/C(Cl)=C/O < C/C(O)=C(C)/C(Cl)=C\O
0.0, 11.2 ± 0.6, 13.0 ± 0.6, 14.3 ± 0.6

CCCSSS(=O)(=O)CC < CCCSSCS(C)(=O)=O < CCCSSC=S(C)(=O)O < CC[CH-][SH+]SCS(C)(=O)=O < C=S(=O)(O)CSSCCC
0.0, 6.1 ± 0.7, 43.8 ± 0.7, 52.6 ± 0.7, 53.4 ± 0.7

C/C=N/C(=S)C(C)Br < C/C=N\C(=S)C(C)Br < C[C@H]1N=C([C@H](C)Br)S1 < C/C(Br)=C1\NC(C)S1
0.0, 0.9 ± 0.6, 1.4 ± 0.6, 10.3 ± 0.6

CO[C@]1(C)CS[C@@H](C)C1 < COC[C@]1(C)CS[C@H]1C < CCSC/C(C)=C\OC < C=CC(C)(CS)COC < C=C(COC)C(C)SC
0.0, 14.5 ± 0.6, 16.5 ± 0.6, 20.5 ± 0.7, 21.1 ± 0.6

CC1=C(C=O)CNP=N1 < CC1=NPNCC1=C=O < C=NPNC(C)=C=C=O < O=CC1=C2CN2PNC1
0.0, 10.8 ± 0.6, 41.4 ± 0.6, 41.6 ± 0.7

O=C=C=C1CC(=O)C=N1 < O=C1C=C2C=C(O)[C-]=[N+]12 < O=C=CC1=CC(O)=C=N1 < O=C1C#CCC(O)=C=N1 < O=C=C=C1CC(O)=C=N1
0.0, 31.5 ± 2.1, 51.4 ± 2.1, 55.2 ± 2.1, 70.5 ± 2.1

CP(=[OH+])=C/C=C(/[S-])CN < CP(=[OH+])=C/C=C(\[S-])CN < C/[P+]([O-])=C/CC(=S)CN < CP1OC1C/C(S)=C\N < CPC(=O)CC(=S)CN < CP1OC1CC(=S)CN < C=PC(O)CC(=S)CN
0.0, 1.0 ± 0.6, 4.9 ± 0.6, 12.7 ± 0.6, 12.9 ± 0.6, 18.0 ± 0.6, 28.7 ± 0.6

N#CCC(=O)CON < N#C/C=C(/O)CON < N#CC/C(O)=C/ON < N#CC/C(O)=C\ON < N=C=CC(=O)CON
0.0, 4.4 ± 0.6, 5.8 ± 0.6, 11.0 ± 0.6, 20.0 ± 0.6